Calculated reactions, lowest barriers found (gas phase, no zero-point energy)

C1=CP2CC2S1
* C1=CSCC=P1, activation energy 45.9 ± 0.4 kcal/mol, reaction energy 4.1 ± 0.4 kcal/mol
* C=C/P=C\C=S, activation energy 48.4 ± 0.4 kcal/mol, reaction energy 21.1 ± 0.4 kcal/mol
* C=CSCC#P, activation energy 70.5 ± 0.4 kcal/mol, reaction energy 23.0 ± 0.4 kcal/mol
* S=C[C@H]1[C@@H]2CP12, activation energy 79.7 ± 2.0 kcal/mol, reaction energy 21.5 ± 0.4 kcal/mol
* C=CSC1C=P1, activation energy 81.1 ± 2.0 kcal/mol, reaction energy 37.7 ± 0.4 kcal/mol